Isomers by computed energy, eV (gas phase, no zero-point energy; best shapes found; machine-learned potential, ±0.03 eV)

| isomer | energy |
|---|---|
| C=C(Cl)CN(CO)OC | 0.00 |
| C=C(Cl)N(COC)OC | 0.54 |
| C=C(Cl)CN(OC)OC | 1.49 |

| isomer | energy |
|---|---|
| CC(=O)C(C)(O)COS | 0.00 |
| CC(C)(O)C(=O)COS | 0.23 |
| C=C(O)C(C)(O)COS | 0.49 |